Loss of hydrogen bromide, calculated (gas phase, no zero-point energy; products apart; closed-shell steps only; from a machine-learned potential)

(barrier, reaction energy; eV)
C[C@@H](C=O)[C@@]1(Br)CO1 | Br.C/C(C=O)=C1/CO1 | 2.05 ± 0.03 | 0.87 ± 0.03
CC1C=C(CBr)S1 | Br.C=C1C=C(C)S1 | 2.37 ± 0.02 | 0.78 ± 0.02
COC1(Br)C=CCB([SiH3])C1 | Br.COC1=CB([SiH3])CC=C1 | 0.84 ± 0.03 | 0.14 ± 0.03
CC=C=C(CC)C([SiH3])Br | Br.CC=C=C(C=[SiH2])CC | 2.48 ± 0.10 | 1.55 ± 0.03
CCCC(=S)C(C)(Br)CO | Br.CCCC(=S)/C(C)=C\O | 1.96 ± 0.03 | 0.33 ± 0.03
O=C1CCC(O)C=C1Br | Br.O=C1C#CC(O)CC1 | 3.95 ± 0.03 | 2.91 ± 0.03
CC(C)OC(Br)CO | Br.CC(C)OCC=O | 2.08 ± 0.03 | 0.76 ± 0.03
CC1(Br)CONCC1=O | Br.CC1=CONCC1=O | 2.34 ± 0.03 | 0.53 ± 0.03
CC(O)(Br)C/C=C/O | Br.CC(=O)C/C=C/O | 1.23 ± 0.03 | 0.50 ± 0.03
CCCC(=S)C(C)(Br)CO | Br.C=C(CO)C(=S)CCC | 1.99 ± 0.03 | 0.89 ± 0.03
C=C(CO)/C(Br)=C/CC | Br.C=C(C#CCC)CO | 2.77 ± 0.09 | 1.26 ± 0.03
CC1(Br)CONCC1=O | Br.C=C1CONCC1=O | 2.33 ± 0.03 | 0.93 ± 0.03